Computed reactions and their energies (gas phase, electronic energies; products apart; closed-shell steps only; from a machine-learned potential)

Reactant: C1=CC[C@H]([C@@H]2CO2)CC1
Product: O=CCC1CC=CCC1
Reaction energy: -90 ± 2 kJ/mol

Reactant: C1=CC[C@H]([C@@H]2CO2)CC1
Product: CC(=O)C1CC=CCC1
Reaction energy: -117 ± 2 kJ/mol

Reactant: C1=CC[C@H]([C@@H]2CO2)CC1
Product: OC/C=C1/CC=CCC1
Reaction energy: -42 ± 2 kJ/mol

Reactant: N#C[C@H]1CCC=C[C@@H]1c1ccncc1
Product: C#N.C1=CC(c2ccncc2)=CCC1
Reaction energy: 106 ± 4 kJ/mol

Reactant: CO[C@H]1CCC=C[C@@H]1C
Product: CO[C@]12CC[C@H]1C[C@@H]2C
Reaction energy: 119 ± 2 kJ/mol

Reactant: CO[C@H]1CCC=C[C@@H]1C
Product: C=O.CC1C=CCCC1
Reaction energy: 48 ± 2 kJ/mol

Reactant: C#C[C@H]1C=CCC[C@@H]1O
Product: C=C=C/C=C\CCC=O
Reaction energy: 38 ± 2 kJ/mol

Reactant: C#C[C@H]1C=CCC[C@@H]1O
Product: C=C1[C@@H]2[C@@H](O)CC=C[C@H]12
Reaction energy: 13 ± 2 kJ/mol

Reactant: C#C[C@H]1C=CCC[C@@H]1O
Product: C#CC1=CCCC=C1.O
Reaction energy: 40 ± 2 kJ/mol

Reactant: C#C[C@H]1C=CCC[C@@H]1O
Product: C#CC1C=CCC=C1.O
Reaction energy: 60 ± 2 kJ/mol

Reactant: C#C[C@H]1C=CCC[C@@H]1O
Product: C#CC/C=C\CCC=O
Reaction energy: 61 ± 2 kJ/mol

Reactant: CCC1CC=CCC1
Product: C=CC=C.C=CCC
Reaction energy: 182 ± 1 kJ/mol

Reactant: CCC1CC=CCC1
Product: CC[C@@]12CC[C@@H]1CC2
Reaction energy: 123 ± 1 kJ/mol

Reactant: CCC1CC=CCC1
Product: C=CCC/C=C/CC
Reaction energy: 93 ± 1 kJ/mol

Reactant: CS(=O)(=O)C1CC=CCC1
Product: C=S(=O)(O)C1CC=CCC1
Reaction energy: 193 ± 3 kJ/mol

Reactant: CS(=O)(=O)C1CC=CCC1
Product: C=CC=C.C=CS(C)(=O)=O
Reaction energy: 201 ± 3 kJ/mol

Reactant: CS(=O)(=O)C1CC=CCC1
Product: CS(=O)(O)=C1CC=CCC1
Reaction energy: 213 ± 3 kJ/mol

Reactant: CS(=O)(=O)C1CC=CCC1
Product: CS1(=O)=CC/C=C\CCO1
Reaction energy: 264 ± 3 kJ/mol

Reactant: CO[C@H]1C=CCC[C@H]1S
Product: C=O.SC1C=CCCC1
Reaction energy: 43 ± 3 kJ/mol

Reactant: COC[C@H]1CCC=C[C@H]1CC#N
Product: C=CCCC(/C=C\C#N)COC
Reaction energy: 91 ± 4 kJ/mol

Reactant: COC[C@H]1CCC=C[C@H]1CC#N
Product: COC[C@H]1CCC[C@H]2[C@H](C#N)[C@@H]12
Reaction energy: 30 ± 4 kJ/mol

Reactant: COC[C@H]1CCC=C[C@H]1CC#N
Product: C=O.C[C@H]1CCC=C[C@H]1CC#N
Reaction energy: 40 ± 4 kJ/mol